Loss of carbon dioxide, calculated barrier (gas phase, no zero-point energy; closed-shell steps only; machine-learned potential)

(barrier; kcal/mol)
- O=C(O)C[C@H]1C(=O)N[C@H]1c1ccc(F)cc1 → C[C@H]1C(=O)N[C@H]1c1ccc(F)cc1.O=C=O: 78.5 ± 1.1
- O=C(O)[C@H]1C(=O)N[C@@H]1CO → O=C=O.OCC1C=C(O)N1: 37.4 ± 0.7
- O=C(O)C[C@H]1NC(=O)[C@H]1c1ccco1 → C[C@H]1NC(=O)[C@H]1c1ccco1.O=C=O: 76.6 ± 1.0
- O=C(O)[C@H]1C(=O)N[C@H]1Cl → O=C=O.OC1=CC(Cl)N1: 36.0 ± 0.6
- O=C(O)[C@H]1C(=O)N[C@@H]1CO → O=C1CC(CO)N1.O=C=O: 75.4 ± 0.7
- O=C(O)C1CNC1=O → NCC=C=O.O=C=O: 36.6 ± 0.6
- O=C1CC(C(=O)O)N1 → O=C1CCN1.O=C=O: 78.4 ± 0.6
- O=C(O)C1CNC1=O → O=C1CCN1.O=C=O: 75.5 ± 0.6
- C=NC#CC(=O)O → C#CN=C.O=C=O: 59.9 ± 0.5
- C/C=C/C(C)OC=O → C/C=C/CC.O=C=O: 48.0 ± 0.3
- O=C(O)CC1CNC1=O → CC1CNC1=O.O=C=O: 80.5 ± 0.6
- CP(C)[C@H]1C(=O)N[C@@H]1CC(=O)O → C[C@H]1NC(=O)[C@@H]1P(C)C.O=C=O: 78.0 ± 0.8